Calculated reactions (gas phase, electronic energies; products apart; closed-shell steps only; from a machine-learned potential, ±0.7 kcal/mol)

CC[C@@H:1]1[CH2:2][C@@H](N)[C@H](C)C[NH:3]1>>CC/[CH:1]=[CH:2]/[C@@H](N)[C@H](C)C[NH2:3]
broken C1–N3, C2–H4; formed N3–H4
barrier 78.0 kcal/mol   energy change 16.4 kcal/mol

CC[C@H]1NC[C@@H](C)[C@H:2]([NH2:3])[CH2:1]1>>CC[C@@H](NC[C@@H](C)[CH:2]=[NH:3])[CH3:1]
broken C1–C2, N3–H4; formed C1–H4
barrier 104.9 kcal/mol   energy change 16.8 kcal/mol

C[C@@H]1CN[C@H:2]([CH2:1]C)[CH2:3][C@H]1N>>C[C@H](CN/[CH:2]=[CH:1]/C)[C@H](N)[CH3:3]
broken C1–H4, C2–C3; formed C3–H4
barrier 106.1 kcal/mol   energy change 17.5 kcal/mol

C[C@H]1C[NH:3][C@@H:2]([CH2:1]C)C[C@@H]1N>>C[C@H]1C[N:3]=[CH:2]C[C@@H]1N.C[CH3:1]
broken C1–C2, N3–H4; formed C1–H4
barrier 111.7 kcal/mol   energy change 16.7 kcal/mol

CC[C@@H]1C[C@@H](N)[C@H:1](C)[CH2:2][NH:3]1>>CC[C@H](C[C@@H](N)[CH2:1]C)[N:3]=[CH2:2]
broken C1–C2, N3–H4; formed C1–H4
barrier 114.7 kcal/mol   energy change 18.5 kcal/mol